Computed activation energies (gas phase, electronic energies; machine-learned potential, ±0.7 kcal/mol)

**CC1=N[C@H](C)NS[C@]1(C)O**
→ CC(=O)/C(C)=N\C(C)NS: activation energy 52.4 kcal/mol
→ C[C@@H]1NS[C@]2(C)O[C@]2(C)N1: activation energy 69.7 kcal/mol
→ C=C1N[C@H](C)NS[C@]1(C)O: activation energy 70.0 kcal/mol  ([1,3] hydrogen shift)
→ C/C(=N/C(C)=C(/C)O)NS: activation energy 72.7 kcal/mol
→ C=C1SNC(C)N=C1C.O: activation energy 73.7 kcal/mol  (loss of water)